Easiest reactions found, calculated (gas phase, no zero-point energy; reactants and products apart; closed-shell steps only)

C/N=C\N(C)P.CNP1CCC1
1. CNC(N(C)P)N(C)P1CCC1; Ea = 45.7 ± 0.9 kcal/mol, reaction energy -13.8 ± 0.8 kcal/mol  (addition)
c1coc([C@H]2CC[C@H]2c2ccncc2)c1
1. C1=C[C@@H]2[C@H]3C=C4[C@@H]5CC[C@@H]5[C@]2(O1)[C@H]4C=N3; Ea = 57.1 ± 1.1 kcal/mol, reaction energy +38.2 ± 1.1 kcal/mol
2. C1=C[C@@H]2[C@@H]3C=N[C@H]4C=C3[C@@H]3CC[C@@H]3[C@]42O1; Ea = 91.7 ± 1.1 kcal/mol, reaction energy +77.6 ± 1.1 kcal/mol
N#CC[C@]1(Cl)C[C@H]2C[C@]21Br
1. C=CC/C(Br)=C(/Cl)CC#N; Ea = 54.6 ± 0.7 kcal/mol, reaction energy -3.7 ± 0.7 kcal/mol
2. CC(Cl)(CC#N)C1(Br)C=C1; Ea = 80.9 ± 2.1 kcal/mol, reaction energy +16.9 ± 0.7 kcal/mol
3. N=C=C[C@]1(Cl)C[C@H]2C[C@]21Br; Ea = 94.5 ± 0.7 kcal/mol, reaction energy +26.6 ± 0.7 kcal/mol
C#CN(C)CSN
1. C=C1NSCN1C; Ea = 50.0 ± 0.5 kcal/mol, reaction energy -31.7 ± 0.5 kcal/mol
2. CN1[C]CNSC1; Ea = 53.7 ± 0.6 kcal/mol, reaction energy +1.0 ± 0.5 kcal/mol
3. C#CN(C)C=S.N; Ea = 54.1 ± 0.5 kcal/mol, reaction energy -6.0 ± 0.5 kcal/mol  (loss of ammonia)
4. CN=C=CCSN; Ea = 62.8 ± 2.1 kcal/mol, reaction energy -20.0 ± 0.5 kcal/mol  ([1,3] shift of a group)